Computed activation energies (gas phase, electronic energies; closed-shell steps only; ±0.6 kcal/mol)

C[C@@H]1N(C)C[C@H:2]([OH:3])[CH2:1]1 → CC1N(C)C[CH:2]=[CH:1]1.[OH2:3] (loss of water): broken C1–H4, C2–O3; formed O3–H4; barrier 70.3 kcal/mol

C[C@H]1C[C@@H:1]([OH:2])[CH2:3]N1C → CC1C[CH:1]=[CH:3]N1C.[OH2:2] (loss of water): broken C1–O2, C3–H4; formed O2–H4; barrier 77.7 kcal/mol

C[C@H]1C[C@@H:1](O)C[N:2]1C → CC1C[C-:1](O)C[NH+:2]1C (hydrogen shift): broken C1–H3; formed N2–H3; barrier 77.8 kcal/mol

C[C@H]1C[C@@H:1]([OH:2])[CH2:3]N1C → CC(C[CH:1]=[O:2])N(C)[CH3:3] (rearrangement): broken C1–C3, O2–H4; formed C3–H4; barrier 87.7 kcal/mol

C[C@@H]1N(C)C[C@H:2]([OH:3])[CH2:1]1 → CC(N(C)C[CH:2]=[O:3])[CH3:1] (rearrangement): broken C1–C2, O3–H4; formed C1–H4; barrier 88.1 kcal/mol